Substituent effects on [R]C1C=CCC=C1, calculated (electronic energies, gas phase; closed-shell steps only; lowest routes found; machine-learned potential)

R = amino: NC1C=CCC=C1 → NC1=C[C@@H]2C[C@@H]2C1

| R | barrier (kcal/mol) | reaction energy (kcal/mol) |
|---|---|---|
| carboxy | 59.8 ± 0.4 | 6.7 ± 0.4 |
| methyl | 64.7 ± 0.3 | 9.3 ± 0.3 |
| trimethylsilyl | 64.2 ± 0.7 | 10.4 ± 0.7 |
| cyclobutyl | 65.8 ± 0.4 | 9.7 ± 0.4 |
| fluoro | 70.9 ± 0.5 | 12.0 ± 0.5 |
| fluoromethyl | 66.5 ± 0.6 | 10.6 ± 0.6 |
| tert-butyl | 66.3 ± 0.4 | 9.2 ± 0.4 |
| mercapto | 67.2 ± 0.5 | 10.1 ± 0.5 |
| hydroxy | 69.3 ± 0.3 | 8.2 ± 0.3 |
| trifluoromethyl | 68.7 ± 0.7 | 11.7 ± 0.7 |
| trifluoromethoxy | 72.5 ± 0.8 | 11.6 ± 0.8 |
| amino | 64.7 ± 0.5 | 6.0 ± 0.5 |
| 2-thienyl | 63.2 ± 0.8 | 5.9 ± 0.8 |
| 2-hydroxyethyl | 66.9 ± 0.4 | 9.0 ± 0.4 |
| silyl | 63.7 ± 0.5 | 9.6 ± 0.5 |
| methylsulfonyl | 70.4 ± 0.7 | 13.6 ± 0.7 |
| isopropyl | 65.7 ± 0.4 | 9.6 ± 0.4 |
| oxiranyl | 65.0 ± 0.4 | 9.5 ± 0.4 |
| chloro | 68.9 ± 0.5 | 11.6 ± 0.5 |
| carboxymethyl | 67.4 ± 0.4 | 10.2 ± 0.4 |
| difluoromethyl | 68.3 ± 0.6 | 11.6 ± 0.6 |
| methoxymethyl | 64.8 ± 0.4 | 10.3 ± 0.4 |
| methoxycarbonyl | 60.1 ± 0.4 | 7.0 ± 0.4 |
| vinyl | 60.3 ± 0.3 | 5.1 ± 0.3 |